Calculated reactions, lowest barriers found (electronic energies, gas phase; reactants and products apart; closed-shell steps only; from a machine-learned potential)

# C/N=N\CN
* C.C=N.N#N, barrier 37.1 ± 0.4 kcal/mol; ΔE -44.9 ± 0.4 kcal/mol
* C=NN=C.N, barrier 41.3 ± 0.3 kcal/mol; ΔE 1.3 ± 0.3 kcal/mol  (loss of ammonia)
# C[Si@@H]1N2[C@H](Br)N=N[C@@]21C
* C[Si@H](Br)[C@]1(C)N=CN=N1, barrier 14.8 ± 0.7 kcal/mol; ΔE -49.2 ± 0.7 kcal/mol
* C[SiH-]N1C(C)=[N+]=NC1Br, barrier 34.2 ± 2.1 kcal/mol; ΔE 11.5 ± 2.1 kcal/mol  (ring opening)
# COC1CN(C)C(=O)N1
* COC1CN(C)C(O)=N1, barrier 54.8 ± 0.6 kcal/mol; ΔE 16.7 ± 0.6 kcal/mol  ([1,3] hydrogen shift)
* CN1CC=NC1=O.CO, barrier 57.9 ± 0.6 kcal/mol; ΔE 22.3 ± 0.6 kcal/mol  (loss of methanol)
* CNCC(N=C=O)OC, barrier 82.7 ± 0.6 kcal/mol; ΔE 21.8 ± 0.6 kcal/mol
* COC1[CH-]N(C)C(=O)[NH2+]1, barrier 85.3 ± 0.6 kcal/mol; ΔE 71.7 ± 0.6 kcal/mol  (hydrogen shift)
* CO/C=C\N(C)C(N)=O, barrier 87.8 ± 0.6 kcal/mol; ΔE 17.0 ± 0.6 kcal/mol
* COC(=N)CN(C)C=O, barrier 92.2 ± 0.7 kcal/mol; ΔE 13.2 ± 0.6 kcal/mol
* COC1CNC(=O)N1C, barrier 99.2 ± 0.6 kcal/mol; ΔE -0.7 ± 0.6 kcal/mol
* CO/C=N\C(=O)N(C)C, barrier 100.5 ± 0.6 kcal/mol; ΔE 17.5 ± 0.6 kcal/mol
# C1CSC2(C1)CN2
* [CH2-]/[NH+]=C1\CCCS1, barrier 42.8 ± 0.5 kcal/mol; ΔE 21.5 ± 0.5 kcal/mol  (ring opening)
* SCCCC1=NC1, barrier 62.6 ± 0.5 kcal/mol; ΔE 22.5 ± 0.5 kcal/mol
* NCC1=CCCS1, barrier 64.4 ± 0.5 kcal/mol; ΔE -11.8 ± 0.5 kcal/mol
* N=C1CCCSC1, barrier 68.4 ± 2.1 kcal/mol; ΔE -18.9 ± 0.5 kcal/mol
* C=NC1CCCS1, barrier 76.5 ± 0.5 kcal/mol; ΔE -9.0 ± 0.5 kcal/mol
* C=CCC1(S)CN1, barrier 77.6 ± 2.1 kcal/mol; ΔE 17.5 ± 0.5 kcal/mol
# C=CC(Cl)(CC)CF
* C=C/C(=C\C)CF.Cl, barrier 54.4 ± 0.6 kcal/mol; ΔE 16.0 ± 0.6 kcal/mol  (loss of hydrogen chloride)
* C=C/C(=C\F)CC.Cl, barrier 55.0 ± 0.6 kcal/mol; ΔE 15.5 ± 0.6 kcal/mol  (loss of hydrogen chloride)
* C=C/C(=C/F)CC.Cl, barrier 55.0 ± 0.6 kcal/mol; ΔE 14.9 ± 0.6 kcal/mol  (loss of hydrogen chloride)
* C=CC(F)(CC)CCl, barrier 56.3 ± 0.6 kcal/mol; ΔE -2.2 ± 0.6 kcal/mol
* C/C=C(\Cl)CF.C=C, barrier 62.1 ± 0.6 kcal/mol; ΔE 25.7 ± 0.6 kcal/mol  (loss of ethylene)
* C/C=C(/Cl)CF.C=C, barrier 62.9 ± 0.6 kcal/mol; ΔE 28.3 ± 0.6 kcal/mol  (loss of ethylene)
* C=C=C(CC)CF.Cl, barrier 64.0 ± 0.6 kcal/mol; ΔE 29.1 ± 0.6 kcal/mol  (loss of hydrogen chloride)
* C[C@@H]1[C@@H](C)C1(Cl)CF, barrier 79.0 ± 0.6 kcal/mol; ΔE 6.2 ± 0.6 kcal/mol
* C[C@@H]1CC[C@@]1(Cl)CF, barrier 99.1 ± 0.6 kcal/mol; ΔE 0.4 ± 0.6 kcal/mol
# C[C@@H]1[C@H]2CC(=O)[C@@]12C
* C=CC(C)C(C)=C=O, barrier 26.9 ± 0.3 kcal/mol; ΔE -0.2 ± 0.3 kcal/mol
* C/C=C(C)/C=C\C=O, barrier 80.2 ± 0.3 kcal/mol; ΔE -4.9 ± 0.3 kcal/mol
* C[C@@H]1[C@H]2C=C(O)[C@@]12C, barrier 93.3 ± 0.3 kcal/mol; ΔE 26.4 ± 0.3 kcal/mol
# C=C1CCCC(Br)[SiH2]1
* C=C1CCCC[SiH]1Br, barrier 49.5 ± 0.6 kcal/mol; ΔE -36.5 ± 0.6 kcal/mol
* Br.C=C1CCC=C[SiH2]1, barrier 55.8 ± 0.6 kcal/mol; ΔE 19.9 ± 0.6 kcal/mol  (loss of hydrogen bromide)
* C=CC(Br)[SiH2]C(=C)C, barrier 64.4 ± 0.6 kcal/mol; ΔE 19.3 ± 0.6 kcal/mol
* Br.C=C1CCCC=[SiH]1, barrier 68.5 ± 2.1 kcal/mol; ΔE 39.5 ± 0.6 kcal/mol  (loss of hydrogen bromide)
* C=CCC(Br)[SiH2]C=C, barrier 79.5 ± 0.6 kcal/mol; ΔE 21.6 ± 0.6 kcal/mol
# C=C(F)C/N=C(\Br)CC
* C=C(F)CBr.CCC#N, barrier 42.7 ± 0.7 kcal/mol; ΔE 6.0 ± 0.6 kcal/mol
* CCC1=NCC(F)(Br)C1, barrier 59.5 ± 0.6 kcal/mol; ΔE -16.1 ± 0.6 kcal/mol
* C=C(F)CN/C(Br)=C/C, barrier 71.8 ± 0.6 kcal/mol; ΔE 10.4 ± 0.6 kcal/mol  ([1,3] hydrogen shift)
* C=C=C/N=C(\Br)CC.F, barrier 75.1 ± 0.6 kcal/mol; ΔE 25.2 ± 0.7 kcal/mol  (loss of hydrogen fluoride)
* C#CC/N=C(\Br)CC.F, barrier 78.1 ± 0.6 kcal/mol; ΔE 29.4 ± 0.6 kcal/mol  (loss of hydrogen fluoride)
# CP[C@@H](C)C(=N)O[C@](C)(F)Br
* Br.CC(=O)F.CPC(C)C#N, barrier 28.8 ± 0.8 kcal/mol; ΔE 3.5 ± 0.8 kcal/mol
* C=C(F)Br.CPC(C)C(N)=O, barrier 65.2 ± 0.8 kcal/mol; ΔE 12.1 ± 0.8 kcal/mol
* C=C(Br)OC(=N)C(C)PC.F, barrier 74.5 ± 0.8 kcal/mol; ΔE 23.1 ± 0.8 kcal/mol  (loss of hydrogen fluoride)
* C=C(F)Br.CPC(C)C(=N)O, barrier 75.5 ± 0.8 kcal/mol; ΔE 23.6 ± 0.8 kcal/mol
# CC(N)=C=C=S.NC#CN=S
* C/C(N)=C(/C#[S+])C(N)=C=N[S-], barrier -11.8 ± 0.8 kcal/mol; ΔE -38.7 ± 2.1 kcal/mol  (addition)
# OCC1CNC=CN1
* N=CCNC/C=C/O, barrier 63.9 ± 0.6 kcal/mol; ΔE 15.7 ± 0.6 kcal/mol
* C1=CNCCN1.C=O, barrier 94.8 ± 0.6 kcal/mol; ΔE 22.7 ± 0.6 kcal/mol  (loss of formaldehyde)
* C=[NH+][CH-]/C=N\CCO, barrier 103.4 ± 0.6 kcal/mol; ΔE 39.1 ± 0.6 kcal/mol
# C=C=C=C(C)S.C[C@@H](P)[C@H](O)S
* C[C@@H](S)C#CCS[C@@H](O)[C@@H](C)P, barrier 39.2 ± 0.9 kcal/mol; ΔE -26.4 ± 0.9 kcal/mol  (addition)